Lowest calculated barriers found (gas phase, no zero-point energy; reactants and products apart; closed-shell steps only)

From C/C=C(/C)OC1CC1=C=N

| product | barrier (kJ/mol) | reaction energy (kJ/mol) |
|---|---|---|
| CC(=O)C(C)C(=N)C1=CC1 | 139 ± 3 | -76 ± 3 |
| CC(=O)C(C)CC=C=C=N | 237 ± 3 | -109 ± 3 |


From C1=NP1.ClC1(Cl)C=C1

| product | barrier (kJ/mol) | reaction energy (kJ/mol) |
|---|---|---|
| ClC1(Cl)CC1N1C=P1 | 72 ± 3 | -94 ± 2 |
| ClC1=C[C@H]1N1P[C@H]1Cl | 108 ± 2 | -83 ± 2 |
| ClC1(Cl)[C@H]2C=NP[C@H]21 | 115 ± 2 | -314 ± 2 |


From C[C@H]1C[C@@H](S)O1.ON1[C@H]2C[C@H]21

| product | barrier (kJ/mol) | reaction energy (kJ/mol) |
|---|---|---|
| CC1CC([SH+][CH-]C/C=N\O)O1 | 162 ± 4 | -50 ± 3 |


From CO/C([SiH3])=C1/CC1Cl

| product | barrier (kJ/mol) | reaction energy (kJ/mol) |
|---|---|---|
| COC(=[SiH2])/C(C)=C\Cl | 217 ± 2 | 19 ± 2 |


From CC1=C(Cl)[C@H](Br)CC[C@@]1(C)O

| product | barrier (kJ/mol) | reaction energy (kJ/mol) |
|---|---|---|
| Br.CC1=C(Cl)C=CCC1(C)O | 191 ± 3 | 77 ± 3 |
| C=C1CCC(Br)C(Cl)=C1C.O | 267 ± 3 | 46 ± 3 |
| C[C@@]12CC[C@@H](Br)[C@@H](Cl)[C@]1(C)O2 | 307 ± 3 | 42 ± 3 |
| C/C=C(\Cl)C(Br)CCC(C)=O | 341 ± 3 | 38 ± 3 |
| CC1=C=C(Br)CCC1(C)O.Cl | 362 ± 3 | 243 ± 3 |
| C.CC1=C(Cl)C(Br)CCC1=O | 373 ± 3 | 22 ± 3 |
| CCC(Br)/C(Cl)=C(/C)C(C)=O | 390 ± 3 | 39 ± 3 |


From C=CC(=S)C#N.CC(N)C#CF

| product | barrier (kJ/mol) | reaction energy (kJ/mol) |
|---|---|---|
| CC(N)=C=C(F)C(C)C(=S)C#N | 93 ± 4 | -196 ± 4 |


From NOC1=CCP1.O=C1C=NSC1=O

| product | barrier (kJ/mol) | reaction energy (kJ/mol) |
|---|---|---|
| NO[C@]1(O[C@@H]2SN=CC2=O)C=CP1 | 148 ± 4 | -17 ± 4 |


From CN1N=CCOC1(N)C=O

| product | barrier (kJ/mol) | reaction energy (kJ/mol) |
|---|---|---|
| C=C/N=N/C.NC(=O)C=O | 135 ± 3 | 24 ± 3 |
| CN(/N=C\CO)C(=N)C=O | 206 ± 3 | 40 ± 3 |
| CN/N=C\COC(=N)C=O | 220 ± 3 | 32 ± 3 |
| CN1N2C=CO[C@]1(N)[C@@H]2O | 232 ± 3 | 92 ± 3 |


From C=C(CC)[C@](C)(SC)[C@@H](C)F

| product | barrier (kJ/mol) | reaction energy (kJ/mol) |
|---|---|---|
| C=CF.CC/C(C)=C(\C)SC | 268 ± 3 | 106 ± 3 |
| CC[C@H]1CC[C@@H](F)[C@@]1(C)SC | 458 ± 3 | -52 ± 3 |


From C[C@]1(O)ONCO[C@H]1SS

| product | barrier (kJ/mol) | reaction energy (kJ/mol) |
|---|---|---|
| CC(=O)C(OCNO)SS | 197 ± 3 | 29 ± 3 |
| C=[NH+][O-].CC(=O)C(O)SS | 199 ± 3 | 92 ± 3 |
| C=C(O)C(OCNO)SS | 284 ± 3 | 76 ± 3 |
| C=C1ONCOC1SS.O | 302 ± 3 | 100 ± 3 |
| C[C@]1(O)O[C@@H](N)O[C@H]1SS | 319 ± 3 | -177 ± 3 |


From CC(O)C(C)(C)C=S

| product | barrier (kJ/mol) | reaction energy (kJ/mol) |
|---|---|---|
| CC(C)=CS.CC=O | 129 ± 2 | 52 ± 2 |
| C[C@H]1O[C@H](S)C1(C)C | 167 ± 2 | 24 ± 2 |
| C=S.CC(C)=C(C)O | 203 ± 2 | 102 ± 2 |
| C=C(C)C(C)O.C=S | 275 ± 9 | 118 ± 2 |
| C=CC(C)(C)C=S.O | 288 ± 2 | 61 ± 2 |


From C=N/C(C)=C/Br.COC1=C2SC12

| product | barrier (kJ/mol) | reaction energy (kJ/mol) |
|---|---|---|
| C=NC1(C)C(Br)C2(OC)[C-]3C2[S+]31 | 40 ± 4 | -112 ± 4 |